Computed reactions, easiest found (gas phase, electronic energies; relative to separate molecules; products apart, ions in contact; closed-shell steps only; from a machine-learned potential)

reaction, barrier, reaction energy (kcal/mol)
C=C1CC[C@H](F)[Si@@H](O)C1>>C=C(C)CCC(F)[SiH]=O,36.7 ± 0.6,30.0 ± 0.6
C=C1CC[C@H](F)[Si@@H](O)C1>>C=C1CC[C@@H](O)[Si@H](F)C1,44.5 ± 0.6,-9.3 ± 0.6
C=C1CC[C@H](F)[Si@@H](O)C1>>C=C(C)CCC(F)[Si-]=[OH+],50.0 ± 0.6,36.2 ± 0.6
C=C1CC[C@H](F)[Si@@H](O)C1>>C=C(C)C[SiH](O)C(=C)F,67.6 ± 2.1,16.5 ± 0.6
C=C1CC[C@H](F)[Si@@H](O)C1>>C=C1CCC=[Si](O)C1.F,79.1 ± 0.6,33.6 ± 0.6
N=CCO.c1ccncc1>>OC[C@H]1N[C@@H]2C=C[C@H]1N=C2,32.2 ± 0.7,8.3 ± 0.7
N=CCO.c1ccncc1>>OC[C@H]1N[C@@H]2C=C[C@H]1C=N2,32.4 ± 0.7,7.9 ± 0.7
N=CCO.c1ccncc1>>[NH-]/C=C\O.c1cc[nH+]cc1,55.2 ± 2.2,54.8 ± 2.1
N=CCO.c1ccncc1>>O/C=C\NC1CC=CC=N1,60.8 ± 0.7,11.3 ± 0.7
N=CCO.c1ccncc1>>N=CCOC1C=CN=CC1,65.7 ± 0.7,20.5 ± 0.7
C=C(O)C(C)(O)OC>>C=C(O)C(C)=O.CO,41.4 ± 0.3,5.8 ± 0.3
C=C(O)C(C)(O)OC>>CO[C@]1(C)O[C@]1(C)O,48.3 ± 0.3,5.0 ± 0.3
C=C(O)C(C)(O)OC>>C/C(O)=C(\C)O.C=O,50.5 ± 0.3,15.4 ± 0.3
C=C(O)C(C)(O)OC>>CO[C@]1(C)O[C@@]1(C)O,57.7 ± 0.3,7.7 ± 0.3
C=C(O)C(C)(O)OC>>COC(C)(O)C(C)=O,60.8 ± 0.4,-11.7 ± 0.3
C=C(O)C(C)(O)OC>>C=C(O)C(=C)OC.O,70.7 ± 0.3,16.9 ± 0.3
C=C(O)C(C)(O)OC>>CO/C(C)=C(\O)CO,71.8 ± 0.3,8.9 ± 0.3
C=C(O)C(C)(O)OC>>C.C=C(O)C(=O)OC,85.8 ± 0.3,-6.7 ± 0.3
C=CC=C.CC(=N)CC#N>>CC1(CC#N)CC=CCN1,29.2 ± 0.8,-31.8 ± 0.7
C=CC=C.CC(=N)CC#N>>C=CC(C)N/C(C)=C/C#N,35.8 ± 0.7,-20.8 ± 0.7
C=CC=C.CC(=N)CC#N>>C=CC(C)N/C(C)=C\C#N,36.6 ± 0.7,-21.6 ± 0.7
C=CC=C.CC(=N)CC#N>>C=CCCN=C=CC(C)=N,46.0 ± 0.7,5.0 ± 0.7
C=CC=C.CC(=N)CC#N>>C=C=CCC(C)(N)CC#N,48.5 ± 0.7,-6.2 ± 0.7
C[SiH2]C(F)=S.O=N[C@]12C[C@H]1S2>>C=CC1=[N+]([O-])C(F)([SiH2]C)SS1,21.2 ± 0.8,-66.6 ± 0.8
CC#CCC(=N)c1ccc(C)cc1>>C=C=CC.Cc1ccc(C#N)cc1,47.0 ± 0.9,11.0 ± 0.9
CN(C)C(=N)CS(C)(=O)=O>>CN(C)/C(N)=C/S(C)(=O)=O,49.6 ± 0.7,1.8 ± 0.7
CN(C)C(=N)CS(C)(=O)=O>>C=S(=O)(O)CC(=N)N(C)C,64.9 ± 0.7,41.8 ± 0.7
CN(C)C(=N)CS(C)(=O)=O>>C=S(C)(=O)O.CN(C)C#N,64.9 ± 0.8,63.7 ± 0.7
CN(C)C(=N)CS(C)(=O)=O>>CN(C)C(=N)C=S(C)(=O)O,65.9 ± 0.7,44.2 ± 0.7
CN(C)C(=N)CS(C)(=O)=O>>CN1CS(C)(=O)(O)CC1=N,76.3 ± 0.7,50.2 ± 0.7
C[C@H]1[C@@H]2C[C@@H](Cl)[C@]12C>>C=C1[C@@H](C)CC[C@H]1Cl,63.2 ± 2.1,-26.3 ± 0.6
C[C@H]1[C@@H]2C[C@@H](Cl)[C@]12C>>C=CC(C)/C(C)=C/Cl,65.2 ± 2.1,-8.5 ± 0.6